Loss of ethylene: 12 computed examples (gas phase, no zero-point energy; products apart; closed-shell steps only)

(barrier, reaction energy; kcal/mol)
- N#COCC[SiH]1CO1 → C=C.O=C=N[SiH]1CO1: 18.8 ± 0.6, -28.2 ± 0.6
- CCC(C)(N=S)NO → C/C(=N/S)NO.C=C: 39.6 ± 2.1, 7.5 ± 2.1
- C=C=C=COCC → C=C.C=C=CC=O: 51.1 ± 0.3, 0.9 ± 0.3
- C#CC(CC)/C(=C\CO)OC → C=C.C=C=C/C(=C\CO)OC: 56.6 ± 0.5, 22.7 ± 0.5
- CCON(C=N)CC → C=C.CCO/N=C\N: 58.7 ± 0.6, 13.7 ± 0.6
- C#CC(CC)C(C)=O → C=C.C=C=CC(C)=O: 60.5 ± 0.3, 22.4 ± 0.3
- CCC(Cl)/C(C)=C/Cl → C/C(=C\Cl)CCl.C=C: 63.6 ± 0.6, 28.7 ± 0.6
- CCOP1CC(C)C(=O)O1 → C=C.CC1CP(O)OC1=O: 66.1 ± 0.7, 18.2 ± 0.7
- CCP(ON)SSC → C=C.CSSPON: 67.8 ± 0.6, 35.5 ± 0.6
- CCN(N)C(C)(C)C(=O)NC → C=C.CNC(=O)C(C)(C)NN: 68.6 ± 0.8, 22.7 ± 0.8
- CCO[C@@H](C)CO[C@@H](C)O → C=C.C[C@H](O)CO[C@@H](C)O: 72.0 ± 0.4, 14.8 ± 0.4
- CCSCCC(O)O → C=C.OC(O)CCS: 81.4 ± 0.6, 26.4 ± 0.6